Calculated reactions, lowest barriers found (electronic energies, gas phase; reactants and products apart; closed-shell steps only)

reactant: CC1C2CN(C2)N1C
product: CC1C2[CH-]N(C2)[NH+]1C
barrier: 67.0 ± 0.6 kcal/mol
reaction energy: 62.8 ± 0.6 kcal/mol

reactant: CC1C2CN(C2)N1C
product: C=NC(C)C1CNC1
barrier: 74.0 ± 0.6 kcal/mol
reaction energy: -18.5 ± 0.6 kcal/mol

reactant: O=C=C[C@H]1ON2C[C@@H]1O2
product: C=NOC(C=O)C=C=O
barrier: 21.4 ± 2.1 kcal/mol
reaction energy: -40.8 ± 0.6 kcal/mol

reactant: O=C=C[C@H]1ON2C[C@@H]1O2
product: O=C1CN2O[C@H]3[C@@H](O2)[C@@H]13
barrier: 48.0 ± 0.6 kcal/mol
reaction energy: -21.2 ± 0.6 kcal/mol

reactant: Fc1ccc([C@H]2O[C@H]2Cl)cc1
product: O=CC(Cl)c1ccc(F)cc1
barrier: 35.9 ± 0.8 kcal/mol
reaction energy: -18.2 ± 0.8 kcal/mol

reactant: Fc1ccc([C@H]2O[C@H]2Cl)cc1
product: O=C/C=C1/C=CC(F)=CC1Cl
barrier: 46.3 ± 0.8 kcal/mol
reaction energy: 7.6 ± 0.8 kcal/mol

reactant: Fc1ccc([C@H]2O[C@H]2Cl)cc1
product: O=C(CCl)c1ccc(F)cc1
barrier: 62.1 ± 2.2 kcal/mol
reaction energy: -24.7 ± 0.8 kcal/mol

reactant: Fc1ccc([C@H]2O[C@H]2Cl)cc1
product: FC12C=CC(=CC(Cl)O1)C=C2
barrier: 83.9 ± 0.9 kcal/mol
reaction energy: 61.3 ± 0.8 kcal/mol

reactant: Fc1ccc([C@H]2O[C@H]2Cl)cc1
product: FC12C=CC(=COC1Cl)C=C2
barrier: 98.9 ± 2.2 kcal/mol
reaction energy: 61.1 ± 0.8 kcal/mol

reactant: C=CC(N)(C=O)/C(=C\C)CO
product: C/C=C1/CO[C@H](C)[C@@]1(N)C=O
barrier: 56.2 ± 0.8 kcal/mol
reaction energy: -13.9 ± 0.8 kcal/mol

reactant: C=CC(N)(C=O)/C(=C\C)CO
product: C=C[C@]1(/C(=C\C)CO)N[C@@H]1O
barrier: 64.2 ± 0.8 kcal/mol
reaction energy: 14.3 ± 0.8 kcal/mol

reactant: C=CC(N)(C=O)/C(=C\C)CO
product: C=C[C@]1(N)CO[C@@H](C)/C1=C\O
barrier: 67.2 ± 0.8 kcal/mol
reaction energy: -5.5 ± 0.8 kcal/mol

reactant: C=CC(N)(C=O)/C(=C\C)CO
product: C/C=C1/COCCC1(N)C=O
barrier: 68.3 ± 0.8 kcal/mol
reaction energy: -11.7 ± 0.8 kcal/mol

reactant: C/C(N)=C/C(C)(C)F
product: CC(=N)C=C(C)C.F
barrier: 27.1 ± 0.6 kcal/mol
reaction energy: 14.3 ± 0.6 kcal/mol

reactant: C/C(N)=C/C(C)(C)F
product: CC(C)=CC(C)(N)F
barrier: 48.2 ± 0.6 kcal/mol
reaction energy: 1.0 ± 0.6 kcal/mol

reactant: C/C(N)=C/C(C)(C)F
product: C.CC(=N)/C=C(\C)F
barrier: 71.9 ± 0.6 kcal/mol
reaction energy: 20.2 ± 0.6 kcal/mol

reactant: C/C(N)=C/C(C)(C)F
product: C.CC(=N)/C=C(/C)F
barrier: 75.7 ± 0.6 kcal/mol
reaction energy: 19.2 ± 0.6 kcal/mol

reactant: C/C(N)=C/C(C)(C)F
product: CC(=N)CC(C)(C)F
barrier: 81.0 ± 0.6 kcal/mol
reaction energy: -2.0 ± 0.6 kcal/mol

reactant: C/C(N)=C/C(C)(C)F
product: C=C([NH3+])[CH-]C(C)(C)F
barrier: 82.8 ± 0.6 kcal/mol
reaction energy: 59.0 ± 0.6 kcal/mol

reactant: BC.C[Si](C)(C)C1CO1
product: BC(C)CO[Si](C)(C)C
barrier: 22.0 ± 0.6 kcal/mol
reaction energy: -60.5 ± 0.6 kcal/mol

reactant: BC.C[Si](C)(C)C1CO1
product: CBC(OC)[Si](C)(C)C
barrier: 27.4 ± 0.6 kcal/mol
reaction energy: -38.0 ± 0.6 kcal/mol